Computed reactions and their energies (gas phase, no zero-point energy; products apart; ±0.6 kcal/mol)

reactant: C[C@H](Cl)[C@@H](C)[O:1][C:2](=O)[OH:3]
product: C[C@H](Cl)[C@@H](C)[OH:1].O=[C:2]=[O:3]
bonds: broken O1–C2, O3–H4; formed O1–H4
reaction energy: -1.7 kcal/mol

reactant: C[C@H](Cl)[C@@H:1]([CH3:2])[O:3]C(O)=[O:4]
product: CC(Cl)[CH:1]=[CH2:2].OC(=[O:3])[OH:4]
bonds: broken C1–O3, C2–H5; formed O4–H5
reaction energy: +18.4 kcal/mol

reactant: C[C@H:1](Cl)[C@@H:2](C)[O:3]C(O)=[O:4]
product: C/[C:1](Cl)=[CH:2]/C.OC(=[O:3])[OH:4]
bonds: broken C1–H5, C2–O3; formed O4–H5
reaction energy: +14.8 kcal/mol

reactant: C[C@@H](OC(=O)O)[C@H:2]([CH3:1])[Cl:3]
product: CC(OC(=O)O)[CH:2]=[CH2:1].[ClH:3]
bonds: broken C1–H4, C2–Cl3; formed Cl3–H4
reaction energy: +21.5 kcal/mol

reactant: C[C@H:1]([Cl:2])[C@@H:3](C)OC(=O)O
product: C/[CH:1]=[C:3](/C)OC(=O)O.[ClH:2]
bonds: broken C1–Cl2, C3–H4; formed Cl2–H4
reaction energy: +19.4 kcal/mol

---

reactant: C=C[C@H](S)C[C@@H](CC[OH:3])[CH:1]=[CH2:2]
product: C=C[C@H](S)C[C@H]1CC[O:3][C@@H:1]1[CH3:2]
bonds: broken O3–H4; formed C1–O3, C2–H4
reaction energy: -14.7 kcal/mol

reactant: C=C[C@@H](C[C@@H](CCO)[CH:1]=[CH2:2])[SH:3]
product: C=C[C@H]1C[C@@H](CCO)[CH2:1][CH2:2][S:3]1
bonds: broken S3–H4; formed C1–H4, C2–S3
reaction energy: -22.2 kcal/mol

reactant: C=C[C@@H](C[C@@H](S)[CH:2]=[CH2:1])[CH2:3]CO
product: C=C[C@H]1C[C@@H](S)[CH2:2][CH2:1][C@@H:3]1CO
bonds: broken C3–H4; formed C1–C3, C2–H4
reaction energy: -25.4 kcal/mol